Loss of formaldehyde, calculated reaction energy (gas phase, no zero-point energy; relative to separate molecules; products apart, ions in contact; closed-shell steps only; from a machine-learned potential)

(reaction energy; kJ/mol)
C=CCC[O+]=C>>C=O.[CH2+]C1CC1  59 ± 1
CCCC(=N)CCO>>C=C(N)CCC.C=O  105 ± 2
N=C1CCN1.OCC#CCl>>C#CCl.C=O.N=C1CCN1  83 ± 3
COC/C(NN)=C(/C)N>>C=C(NN)C(C)N.C=O  50 ± 3
C[C@H]1C(=S)N(C)C[C@]1(C)C=O>>C=O.CC1=C(C)C(=S)N(C)C1  94 ± 3
CC(=N)CO>>C=O.CC=N  106 ± 1
N=C(CO)CCCO>>C=O.N=CCCCO  98 ± 2